Computed reactions and their energies (gas phase, electronic energies; products apart; from a machine-learned potential, ±0.6 kcal/mol)

Reactions of C=C(F)/C=C/C(F)F
* FC1=CC(C(F)F)C1, ΔE 8.0 kcal/mol  (ring closure (ring of 4))
* C/C(F)=C\C=C(F)F, ΔE 1.9 kcal/mol  ([1,5] hydrogen shift)
* C=C(F)C=C=CF.F, ΔE 38.4 kcal/mol  (loss of hydrogen fluoride)
* C=C=C=CC(F)F.F, ΔE 36.9 kcal/mol  (loss of hydrogen fluoride)
* F/C=C/C=C(/F)CF, ΔE 11.9 kcal/mol  ([1,5] shift of a group)
* F/C=C\C=C(\F)CF, ΔE 10.4 kcal/mol  ([1,5] shift of a group)